Easiest reactions found, calculated (electronic energies, gas phase; products apart)

reaction, barrier, reaction energy (eV)
NC(=C=O)C(N)N>>N/C=C(\N)C(N)=O,0.81 ± 0.02,-1.53 ± 0.02
NC(=C=O)C(N)N>>N=CN.NC#CO,1.71 ± 0.03,1.76 ± 0.02
NC(=C=O)C(N)N>>NC(N)=C(N)C=O,1.77 ± 0.02,-1.20 ± 0.02
NC(=C=O)C(N)N>>N.N=CC(N)=C=O,2.54 ± 0.02,0.39 ± 0.02
NC(=C=O)C(N)N>>NC1=C(O)NC1N,2.58 ± 0.02,0.37 ± 0.02
NC(=C=O)C(N)N>>N[C@H]1C(=O)N[C@H]1N,2.72 ± 0.02,-0.90 ± 0.02
CC(=O)C1CCC[SiH2]P1C>>C=P[SiH2]CCC/C=C(/C)O,2.14 ± 0.03,1.54 ± 0.03
CC(=O)C1CCC[SiH2]P1C>>C[C@H]1O[Si@H]2CCC[C@@H]1P2C,2.66 ± 0.03,-1.13 ± 0.03
CC(=O)C1CCC[SiH2]P1C>>C/C1=C/CCC[SiH2]P(C)O1,2.74 ± 0.09,0.42 ± 0.03
CC(=O)C1CCC[SiH2]P1C>>CP[SiH2]CC/C=C/C(C)=O,2.76 ± 0.03,0.90 ± 0.03
CC(=O)C1CCC[SiH2]P1C>>C/C(O)=C1\CCC[SiH2]P1C,2.92 ± 0.03,0.27 ± 0.03
CC(=O)C1CCC[SiH2]P1C>>C=C(O)C1CCC[SiH2]P1C,3.16 ± 0.03,0.54 ± 0.03
CO/N=C1/CCC(O)=C1N=S>>CO/N=C1/CCC(=O)/C1=N\S,0.05 ± 0.09,-0.49 ± 0.09
CO/N=C1/CCC(O)=C1N=S>>CONC1=C(N=S)C(O)=CC1,3.49 ± 0.09,0.13 ± 0.09
S=C=C[C@H]1C[C@H]2N[C@@H]12>>[S-]C1=CC2CC3C2[NH+]13,0.47 ± 0.02,0.16 ± 0.02
S=C=C[C@H]1C[C@H]2N[C@@H]12>>S=C=CC1[CH-][NH+]=CC1,1.83 ± 0.09,0.05 ± 0.02
S=C=C[C@H]1C[C@H]2N[C@@H]12>>N=C[C@H]1C[C@@H]1C=C=S,2.38 ± 0.09,-0.76 ± 0.02
S=C=C[C@H]1C[C@H]2N[C@@H]12>>S=C/C=C/CC1C=N1,3.04 ± 0.03,-0.17 ± 0.02